Computed reactant, transition state and product (gas phase, no zero-point energy; ±3 kJ/mol)

COS(=O)(=O)OCBr.[F-] → COS(=O)(=O)OCF.[Br-] (substitution at carbon)

Reactant (Å):
C 1.163 -0.954 0.693
O 1.396 0.136 -0.213
S 0.464 0.345 -1.456
O -0.128 -0.901 -1.815
O 1.219 1.084 -2.396
O -0.628 1.318 -0.944
C -1.587 0.810 0.040
Br 2.885 -1.806 1.011
H 0.728 -0.561 1.638
H 0.551 -1.704 0.206
H -2.296 1.624 0.147
H -1.099 0.589 1.007
H -2.078 -0.063 -0.384
F -0.421 0.140 2.586

Transition state (Å), 33 kJ/mol above it:
C 1.163 -0.729 1.077
O 1.168 0.352 0.253
S 0.503 0.267 -1.191
O -0.018 -1.036 -1.394
O 1.420 0.856 -2.086
O -0.653 1.295 -1.052
C -1.842 0.866 -0.322
Br 3.197 -1.767 0.519
H 1.526 -0.525 2.056
H 0.620 -1.603 0.790
H -2.436 1.769 -0.240
H -1.549 0.469 0.657
H -2.358 0.121 -0.921
F -0.574 -0.280 1.976

Product (Å), at -103 kJ/mol:
C 1.052 -0.941 0.572
O 1.101 0.309 -0.123
S 0.162 0.571 -1.352
O -0.493 -0.636 -1.717
O 0.897 1.328 -2.289
O -0.889 1.581 -0.773
C -1.879 1.075 0.144
Br 3.725 -2.452 2.166
H 1.975 -1.028 1.142
H 0.908 -1.750 -0.135
H -2.640 1.847 0.185
H -1.431 0.919 1.119
H -2.294 0.145 -0.233
F -0.027 -0.911 1.417

Bond lengths, start to saddle to product (Å; atoms in order): C1–Br8 1.95, 2.35, 3.46; C1–F14 2.70, 2.01, 1.37